Computed reactant, transition state and product (electronic energies, gas phase; from a machine-learned potential, ±0.017 eV)

C/C=C/c1ccccc1 → C[C@@H]1C=C2C=CC=C[C@H]21 (ring closure (ring of 4))

Start (Å)
C -1.0 0.2 -0.6
C -1.8 -0.8 -0.7
C 0.3 0.3 0.1
C 1.0 -0.9 0.4
C 2.3 -0.8 1.0
C 2.8 0.4 1.4
C 2.1 1.6 1.1
C 0.8 1.5 0.4
C -3.1 -0.8 -1.4
H -1.4 1.2 -1.0
H -1.5 -1.8 -0.3
H 0.6 -1.9 0.1
H 2.8 -1.7 1.2
H 3.7 0.5 1.9
H 2.5 2.5 1.4
H 0.3 2.4 0.2
H -3.9 -1.1 -0.7
H -3.4 0.2 -1.8
H -3.2 -1.5 -2.2

Saddle point (Å), 2.62 eV above the start
C -1.2 0.8 -0.6
C -1.5 -0.6 -0.2
C 0.1 0.9 -0.3
C 0.5 -0.5 -0.2
C 1.5 -0.8 0.8
C 2.2 0.2 1.3
C 2.0 1.6 0.9
C 1.0 1.9 0.1
C -2.4 -1.5 -1.0
H -1.9 1.4 -1.2
H -1.5 -0.7 0.9
H 0.5 -1.2 -1.1
H 1.7 -1.9 1.1
H 3.0 -0.0 2.0
H 2.7 2.3 1.3
H 0.8 2.9 -0.2
H -2.7 -2.4 -0.4
H -3.3 -1.0 -1.3
H -1.9 -1.9 -1.8

Product (Å), 1.95 eV from the start
C -1.3 0.9 -0.5
C -1.4 -0.6 -0.1
C 0.0 0.9 -0.4
C 0.2 -0.5 -0.1
C 1.1 -0.8 1.1
C 2.0 0.2 1.4
C 2.1 1.5 0.7
C 1.1 1.9 -0.1
C -2.0 -1.6 -1.1
H -2.1 1.6 -0.6
H -1.7 -0.8 0.9
H 0.6 -1.1 -1.0
H 1.1 -1.7 1.6
H 2.7 -0.0 2.2
H 2.9 2.1 1.0
H 1.1 2.9 -0.6
H -1.8 -2.6 -0.8
H -3.1 -1.4 -1.2
H -1.6 -1.4 -2.1

Changing bonds at start, saddle and product (Å; atoms numbered as listed): C2–C4 3.04, 1.99, 1.58